Calculated reactions, lowest barriers found (gas phase, no zero-point energy; products apart, ions in contact; closed-shell steps only; from a machine-learned potential)

{
 "reactant": "CO[C@](C)(O)[C@H](O)NON",
 "reactions_kcal_mol": [
  {
   "product": "CC(=O)C(O)NON.CO",
   "barrier": 49.7,
   "reaction_energy": 14.2,
   "error": 0.7,
   "type": "loss of methanol"
  },
  {
   "product": "CO[C@](C)(O)[C@H](O)N=O.N",
   "barrier": 54.4,
   "reaction_energy": -15.1,
   "error": 0.7,
   "type": "loss of ammonia"
  },
  {
   "product": "COC(C)(O)/C=N/ON.O",
   "barrier": 64.1,
   "reaction_energy": 8.8,
   "error": 0.7,
   "type": "loss of water"
  },
  {
   "product": "COC(C)(O)/C=N\\ON.O",
   "barrier": 64.7,
   "reaction_energy": 10.8,
   "error": 0.7,
   "type": "loss of water"
  },
  {
   "product": "COC(C)(O)C(=[NH2+])O.N[O-]",
   "barrier": 71.4,
   "reaction_energy": 21.9,
   "error": 2.1
  },
  {
   "product": "CO/C(C)=C(\\O)NON.O",
   "barrier": 73.1,
   "reaction_energy": 22.9,
   "error": 0.7,
   "type": "loss of water"
  },
  {
   "product": "C=C(OC)C(O)NON.O",
   "barrier": 75.9,
   "reaction_energy": 22.9,
   "error": 0.7,
   "type": "loss of water"
  }
 ]
}

* * *

{
 "reactant": "CCC(Cl)OC=N",
 "reactions_kcal_mol": [
  {
   "product": "C/C=C/OC=N.Cl",
   "barrier": 49.4,
   "reaction_energy": 20.0,
   "error": 0.5,
   "type": "loss of hydrogen chloride"
  },
  {
   "product": "CCC=O.N=CCl",
   "barrier": 55.6,
   "reaction_energy": 16.6,
   "error": 0.5
  },
  {
   "product": "CCC(Cl)NC=O",
   "barrier": 58.1,
   "reaction_energy": -15.7,
   "error": 0.5,
   "type": "[1,3] shift of a group"
  },
  {
   "product": "C/C=C/Cl.NC=O",
   "barrier": 59.2,
   "reaction_energy": 5.8,
   "error": 0.5
  },
  {
   "product": "C#N.CCC(O)Cl",
   "barrier": 66.8,
   "reaction_energy": 10.3,
   "error": 0.5,
   "type": "loss of hydrogen cyanide"
  },
  {
   "product": "CC(CCl)OC=N",
   "barrier": 75.8,
   "reaction_energy": -0.3,
   "error": 0.5
  }
 ]
}

* * *

{
 "reactant": "C=C=NC1=CPP1",
 "reactions_kcal_mol": [
  {
   "product": "C=C=NC(=P)C=P",
   "barrier": 28.6,
   "reaction_energy": 14.7,
   "error": 0.5,
   "type": "ring opening"
  },
  {
   "product": "C=C=NC1=PPC1",
   "barrier": 60.2,
   "reaction_energy": -2.4,
   "error": 0.5
  }
 ]
}